Computed reactions, easiest found (gas phase, electronic energies; products apart; closed-shell steps only; from a machine-learned potential)

# CCOC(CC)(CC)CO

| product | barrier (kJ/mol) | reaction energy (kJ/mol) | kind |
|---|---|---|---|
| C=O.CCOC(CC)CC | 394 ± 2 | +87 ± 2 | loss of formaldehyde |
| CCCCC(O)(CC)CO | 446 ± 9 | -35 ± 2 |  |
| C/C=C(/CO)OCC.CC | 496 ± 2 | +94 ± 2 | loss of ethane |

# CS[Si@]1(C)CS[C@@H](C)O1

| product | barrier (kJ/mol) | reaction energy (kJ/mol) | kind |
|---|---|---|---|
| C=CSC[Si](C)(O)SC | 257 ± 3 | +47 ± 3 |  |
| C=CO[Si](C)(CS)SC | 262 ± 3 | +77 ± 3 |  |
| C=S.C[C@H]1O[Si@@H](C)CS1 | 297 ± 3 | +221 ± 3 |  |
| CS[SiH](C)CSC(C)=O | 310 ± 3 | +121 ± 3 |  |
| CS[Si]1(C)CSCCO1 | 387 ± 3 | +14 ± 3 |  |

# SC(Cl)/C=N/CBr

| product | barrier (kJ/mol) | reaction energy (kJ/mol) | kind |
|---|---|---|---|
| C=N[C@H](Br)[C@@H](S)Cl | 153 ± 2 | +8 ± 2 | [1,3] shift of a group |
| Cl.S=C/C=N/CBr | 202 ± 2 | +67 ± 2 | loss of hydrogen chloride |
| Br.C=N/C=C(\S)Cl | 234 ± 2 | +77 ± 2 | loss of hydrogen bromide |
| Cl.S/C=C\N=C\Br | 243 ± 3 | +53 ± 2 | loss of hydrogen chloride |
| Br.C=N/C=C(/S)Cl | 244 ± 2 | +93 ± 2 | loss of hydrogen bromide |
| S/C(Cl)=C\NCBr | 278 ± 2 | -4 ± 2 | [1,3] hydrogen shift |

# O=C[C@H]1NP[C@]1(S)Cl

| product | barrier (kJ/mol) | reaction energy (kJ/mol) | kind |
|---|---|---|---|
| [O-]/C=C\NPC(=[SH+])Cl | 148 ± 9 | +114 ± 9 | ring opening |
| O=CC(NP)C(=S)Cl | 163 ± 9 | -2 ± 2 |  |
| O/C=C/NPC(=S)Cl | 166 ± 2 | +1 ± 2 |  |
| Cl.O=CC12N[PH]1=C2S | 201 ± 3 | +39 ± 2 | loss of hydrogen chloride |
| Cl.O=CC1NP=C1S | 201 ± 2 | +37 ± 2 | loss of hydrogen chloride |
| O/C=C\N/P=C(/S)Cl | 211 ± 9 | +2 ± 2 |  |
| O=C/C=[NH+]/PC([S-])Cl | 301 ± 2 | +136 ± 9 |  |

# CC(=O)C(CN)(CS)[SiH](C)C

| product | barrier (kJ/mol) | reaction energy (kJ/mol) | kind |
|---|---|---|---|
| C/C(O)=C(/CN)[SiH](C)C.C=S | 175 ± 3 | +155 ± 3 |  |
| C/C(O)=C(\CN)[SiH](C)C.C=S | 178 ± 3 | +156 ± 3 |  |
| C/C(O)=C(/CN)CS.C=[SiH]C | 249 ± 3 | +244 ± 3 |  |
| C=C(O)C(CN)(CS)[SiH](C)C | 286 ± 3 | +58 ± 3 | [1,3] hydrogen shift |

# C=CC1=C(OC)CC1C

| product | barrier (kJ/mol) | reaction energy (kJ/mol) | kind |
|---|---|---|---|
| C=C/C(=C\C)C(=C)OC | 156 ± 2 | -9 ± 2 | ring opening |
| CC/C=C1\C(=O)CC1C | 237 ± 8 | -89 ± 2 | [1,5] shift of a group |
| C[C@H]1C[C@@H]2OCCC=C12 | 333 ± 8 | -42 ± 2 |  |

# C=C(C)C(=N)S

| product | barrier (kJ/mol) | reaction energy (kJ/mol) | kind |
|---|---|---|---|
| C=C(C)C(N)=S | 115 ± 2 | -43 ± 2 | [1,3] hydrogen shift |
| CC1(C)SC1=N | 222 ± 9 | +14 ± 2 |  |
| C=C(C)C#N.S | 229 ± 2 | +27 ± 2 | loss of hydrogen sulfide |
| CC1=C(S)NC1 | 234 ± 2 | +86 ± 2 | ring closure (ring of 4) |

# C[C@]1(F)O[C@H]1CON

| product | barrier (kJ/mol) | reaction energy (kJ/mol) | kind |
|---|---|---|---|
| CC(=O)C(F)CON | 247 ± 2 | -75 ± 2 |  |
| CC(O)(F)/C=C\ON | 254 ± 2 | -73 ± 2 |  |
| CC(F)C(=O)CON | 257 ± 2 | -60 ± 2 |  |
| CC(=O)/C=C\ON.F | 266 ± 2 | -44 ± 2 | loss of hydrogen fluoride |
| C=C1OC1CON.F | 268 ± 3 | +117 ± 2 | loss of hydrogen fluoride |
| C=C(F)C(O)CON | 284 ± 2 | -16 ± 2 |  |